Calculated reaction energies (gas phase, no zero-point energy; products apart; closed-shell steps only; machine-learned potential, ±0.6 kcal/mol)

reactant: C[Si:3](C)(C)[CH2:1]C(CCN)=[O:2]
product: C[Si:3](C)(C)[O:2]C(CCN)=[CH2:1]
bonds: broken C1–Si3; formed O2–Si3
reaction energy: -8 kcal/mol

reactant: C[Si](C)(C)CC(=[O:1])[CH2:2]C[NH2:3]
product: C[Si](C)(C)C/C([OH:1])=[CH:2]/C[NH2:3]
bonds: broken C2–H4, N3–H5; formed O1–H5, N3–H4
reaction energy: 9 kcal/mol

reactant: C[Si](C)(C)C[C:1](CC[NH2:3])=[O:2]
product: C[Si](C)(C)C[C:1]1([OH:2])CC[NH:3]1
bonds: broken N3–H4; formed C1–N3, O2–H4
reaction energy: 19 kcal/mol

reactant: C[Si:1](CC(=O)CCN)([CH3:2])[CH3:3]
product: C[Si:1](CC(=O)CCN)=[CH2:3].[CH4:2]
bonds: broken Si1–C2, C3–H4; formed C2–H4
reaction energy: 54 kcal/mol


reactant: C#C[C@@:1]([C@@H](C)O)([SH:2])[Br:3]
product: C#C[C-:1](C(C)O)[SH+:2][Br:3]
bonds: broken C1–Br3; formed S2–Br3
reaction energy: 21 kcal/mol

reactant: C#C[C@@:1]([C@@H](C)O)([SH:2])[Br:3]
product: C#C[C:1](C(C)O)=[S:2].[BrH:3]
bonds: broken C1–Br3, S2–H4; formed Br3–H4
reaction energy: 11 kcal/mol

reactant: C[C@@H](O)[C@@:2](S)(C#[CH:1])[Br:3]
product: CC(O)[C:2](S)=C=[CH:1][Br:3]
bonds: broken C2–Br3; formed C1–Br3
reaction energy: -4 kcal/mol

reactant: C[C@H:3]([C@:2](S)(Br)C#[CH:1])[OH:4]
product: C[CH:3]=[O:4].S[C:2](Br)=C=[CH2:1]
bonds: broken C2–C3, O4–H5; formed C1–H5
reaction energy: 15 kcal/mol

reactant: C[C@@H](O)[C@](Br)([C:2]#[CH:1])[SH:3]
product: C[C@@H](O)[C@]1(Br)[C:2](=[CH2:1])[S:3]1
bonds: broken S3–H4; formed C1–H4, C2–S3
reaction energy: -13 kcal/mol

reactant: C[C@H]([C@](S)(Br)[C:2]#[CH:1])[OH:3]
product: C[C@@H]1[C@](S)(Br)[C:2](=[CH2:1])[O:3]1
bonds: broken O3–H4; formed C1–H4, C2–O3
reaction energy: -10 kcal/mol


reactant: C/C(N)=C(\C)S[NH:3][O:2][CH3:1]
product: C/C(N)=C(\C)S[NH2:3].[CH2:1]=[O:2]
bonds: broken C1–H4, O2–N3; formed N3–H4
reaction energy: -21 kcal/mol

reactant: CONS/[C:1](C)=C(/C)[NH2:2]
product: CONS[CH:1](C)C(C)=[NH:2]
bonds: broken N2–H3; formed C1–H3
reaction energy: 0 kcal/mol